[R]CO[N+](=O)[O-] with ammonia: calculated barriers against R (gas phase, electronic energies; reactants and products apart; closed-shell steps only; lowest routes found; machine-learned potential, ±0.02 eV)

R = carboxy: N.O=C(O)CO[N+](=O)[O-] → N[N+](=O)[O-].O=C(O)CO

| R | barrier (eV) | reaction energy (eV) |
|---|---|---|
| methyl | 2.05 | -0.35 |
| H | 2.05 | -0.35 |
| carboxy | 1.90 | -0.60 |
| 2-oxopropyl | 1.79 | -0.49 |
| fluoromethyl | 1.75 | -0.50 |